Computed reactions, easiest found (gas phase, no zero-point energy; reactants and products apart; closed-shell steps only; machine-learned potential)

product, barrier, reaction energy (kJ/mol)

# NC1(N)CC1Cl.NSC1=NC1
NS[C@]1(N[C@]2(N)C[C@@H]2Cl)CN1	248 ± 3	-94 ± 3  (addition)

---

# CC(C)=NC=S.Cl/C=C\C1CC1
CC1(C)N=CS[C@H](Cl)[C@@H]1C1CC1	115 ± 4	-139 ± 4  ([4+2] cycloaddition)

---

# C/N=N\C1BCN1
C[N-]N1BC[NH+]=C1	39 ± 2	-131 ± 2  ([1,2] shift of a group)
BCN/C=N/N=C	177 ± 2	-102 ± 2

---

# CC1=CCOC1CS
C[C@]12CCO[C@H]1CS2	225 ± 9	-15 ± 2
CC(=C/CO)/C=C/S	278 ± 2	41 ± 2
CS.Cc1ccoc1	296 ± 2	28 ± 2  (loss of methanethiol)
CC1=CCOCC1S	296 ± 2	-4 ± 2
C/C(=C/CS)CC=O	320 ± 2	7 ± 2
C=S.CC1=CCOC1	340 ± 2	132 ± 2

---

# O=C1CC(=C=S)C1O
O=C(C=[OH+])CC#C[S-]	164 ± 9	146 ± 9  (ring opening)
O=C1C(=C=S)CC1O	204 ± 2	-24 ± 2

---

# CC(O)CC#CO
C=C=CO.CC=O	189 ± 1	42 ± 1  (loss of acetaldehyde)
CC(O)CC=C=O	261 ± 1	-118 ± 1
C=CCC#CO.O	305 ± 1	73 ± 1  (loss of water)
C.O=CCC#CO	387 ± 1	60 ± 1  (loss of methane)